Computed barriers and reaction energies (gas phase, no zero-point energy; reactants and products apart; from a machine-learned potential, ±0.8 kcal/mol)

reactant: C=C1N(C)[C:1]1=[O:2].O[C@H]1C(=[O:3])[C@@H:4]1O
product: C=C1N(C)[C@:1]1([OH:2])[O:3]C1=[C:4](O)[C@H]1O
bonds: broken C4-H5; formed C1-O3, O2-H5
barrier: 40.6 kcal/mol
reaction energy: -1.5 kcal/mol

reactant: CC[C@:1](O)(C(Cl)=[S:4])[O:2][C@H:3](C)N
product: CC/[C:1](O)=C(\Cl)[SH:4].C[C:3](N)=[O:2]
bonds: broken C1-O2, C3-H5; formed S4-H5
barrier: 39.8 kcal/mol
reaction energy: -4.6 kcal/mol

reactant: CC[C@@:1](C(=S)Cl)([OH:2])[O:3][C@H](C)N
product: CC(N)[OH:3].CC[C:1](C(=S)Cl)=[O:2]
bonds: broken C1-O3, O2-H4; formed O3-H4
barrier: 50.8 kcal/mol
reaction energy: +14.1 kcal/mol

reactant: C[C@H](N)O[C@@:3](O)(C(Cl)=[S:4])[CH2:2][CH3:1]
product: CC(N)O/[C:3](O)=C(/Cl)[SH:4].[CH2:1]=[CH2:2]
bonds: broken C1-H5, C2-C3; formed S4-H5
barrier: 53.0 kcal/mol
reaction energy: +31.7 kcal/mol

reactant: CC[C@@](O)(O[C@@H](N)[CH3:1])[C:2](Cl)=[S:3]
product: CC[C@@]1(O)O[C@@H](N)[CH2:1][C@@:2]1(Cl)[SH:3]
bonds: broken C1-H4; formed C1-C2, S3-H4
barrier: 68.7 kcal/mol
reaction energy: -11.7 kcal/mol